Computed reactions, easiest found (gas phase, no zero-point energy; products apart; closed-shell steps only; from a machine-learned potential)

Start: FC(=S)C(Br)CC#CBr
- C=C=C(Br)S/C(F)=C/Br: energy change 27 ± 3 kJ/mol   barrier 144 ± 3 kJ/mol
- F[C@@H]1SC(Br)=C=C[C@H]1Br: energy change 13 ± 3 kJ/mol   barrier 253 ± 3 kJ/mol
- F.S=C=C(Br)CC#CBr: energy change 97 ± 3 kJ/mol   barrier 267 ± 3 kJ/mol
- F/C(S)=C(\Br)CC#CBr: energy change 42 ± 3 kJ/mol   barrier 268 ± 3 kJ/mol
Start: CNC1(SN)CNOCO1
- C/N=C(\CNOCO)SN: energy change 16 ± 3 kJ/mol   barrier 192 ± 3 kJ/mol
- CNC(C=N)(OCO)SN: energy change -102 ± 3 kJ/mol   barrier 270 ± 9 kJ/mol
Start: CC(=O)C(Cl)C(C)(C)F
- C=C(C)C(Cl)C(C)=O.F: energy change 71 ± 3 kJ/mol   barrier 244 ± 3 kJ/mol
- CC(=O)C(Cl)=C(C)C.F: energy change 57 ± 3 kJ/mol   barrier 248 ± 3 kJ/mol
- C/C(O)=C(\Cl)C(C)(C)F: energy change 35 ± 3 kJ/mol   barrier 275 ± 3 kJ/mol
- C/C(O)=C/Cl.C=C(C)F: energy change 134 ± 3 kJ/mol   barrier 276 ± 3 kJ/mol
- C=C(O)C(Cl)C(C)(C)F: energy change 49 ± 3 kJ/mol   barrier 297 ± 3 kJ/mol
- CC(C(=O)Cl)C(C)(C)F: energy change -28 ± 3 kJ/mol   barrier 345 ± 3 kJ/mol